Loss of hydrogen fluoride: 15 computed examples (electronic energies, gas phase; products apart; closed-shell steps only; ±0.6 kcal/mol)

(barrier, reaction energy; kcal/mol)
- C[C@H]1C=CN[C@]1(F)S → CC1C=CNC1=S.F: 27.0, -4.5
- CC/C(O)=C(\F)C(=O)F → CCC(=O)C(F)=C=O.F: 32.1, 33.6
- C=CS(=O)(=O)CCC(F)F → C=CS(=O)(=O)C/C=C/F.F: 66.5, 22.2
- C[C@]1(Cl)CCC[C@@H]1[C@@H](O)F → C[C@]1(Cl)CCC[C@@H]1C=O.F: 44.5, 11.2
- C[C@H]1C=CN[C@]1(F)S → CC1C=CN=C1S.F: 37.1, 6.3
- FC1CCOPC1 → C1=CPOCC1.F: 63.0, 18.7
- C#CCC(F)(C=C)NCC → C#CC/C(C=C)=N\CC.F: 42.4, 13.4
- C[SiH2][C@H](CCN)[C@](C)(F)Cl → C[SiH2]/C(CCN)=C(\C)Cl.F: 59.8, 12.1
- C[C@]1(F)[C@@H](F)C[C@]1(F)S → C[C@@]1(F)C(S)=C[C@@H]1F.F: 63.9, 13.0
- C[C@H](Br)[C@]1(F)CCN1 → CC(Br)C1=NCC1.F: 40.7, 14.3
- O=CC/C=C(/F)CSCBr → F.O=CCC#CCSCBr: 81.9, 29.4
- FC1CCOPC1 → C1=CCPOC1.F: 61.9, 16.0
- CCC[C@H](N)[C@@H](N)C(=O)F → CCCC(N)C(N)=C=O.F: 62.9, 35.9
- NC[C@]1(F)C[C@H]1N → F.NCC1=CC1N: 71.9, 34.1
- C=NN1CCC1F → C=NN1C=CC1.F: 49.5, 26.8